Computed reactions, easiest found (electronic energies, gas phase; ±0.6 kcal/mol)

Reactions of C=C1C=C(S)CC(O)O1
1. CC(=O)/C=C(/S)CC=O; ΔE -0.6 kcal/mol; barrier 39.9 kcal/mol
2. C=C(O)/C=C(/S)CC=O; ΔE +11.5 kcal/mol; barrier 50.1 kcal/mol
3. C=C1CC(=S)CC(O)O1; ΔE +3.1 kcal/mol; barrier 59.0 kcal/mol
4. CC1=CC(S)=CC(O)O1; ΔE -2.8 kcal/mol; barrier 67.9 kcal/mol